Calculated reactions, lowest barriers found (gas phase, electronic energies; products apart; closed-shell steps only; machine-learned potential)

Start: CNC(C#N)SC

| product | barrier (kcal/mol) | reaction energy (kcal/mol) | kind |
|---|---|---|---|
| C/N=C/C#N.CS | 51.5 ± 2.1 | 18.3 ± 0.5 | loss of methanethiol |
| C=N.CSC=C=N | 68.0 ± 0.5 | 40.5 ± 0.5 |  |

---

Start: C=C1C[C@@H](C)[C@@](N)([C@H](C)Cl)O1

| product | barrier (kcal/mol) | reaction energy (kcal/mol) | kind |
|---|---|---|---|
| CC(=O)C[C@@H](C)C(=N)[C@H](C)Cl | 39.7 ± 0.8 | -4.3 ± 0.8 |  |
| C=C(O)CC(C)/C(N)=C(\C)Cl | 48.8 ± 0.8 | 10.7 ± 0.8 |  |
| C=C(O)C[C@@H](C)C(=N)[C@H](C)Cl | 52.7 ± 0.8 | 7.9 ± 0.8 |  |
| C=C[C@@]1(N)OC(=C)C[C@H]1C.Cl | 63.0 ± 0.8 | 18.9 ± 0.8 | loss of hydrogen chloride |
| C=C1CC(C)=C(C(C)Cl)O1.N | 74.0 ± 0.8 | 18.4 ± 0.8 | loss of ammonia |

---

Start: CCC(C)(ON)N(C)C

| product | barrier (kcal/mol) | reaction energy (kcal/mol) | kind |
|---|---|---|---|
| C/C=C(\C)ON.CNC | 68.5 ± 0.6 | 22.2 ± 0.6 | loss of dimethylamine |
| C=NC.CCC(C)ON | 83.8 ± 2.1 | 16.8 ± 0.6 |  |